Calculated reactions, lowest barriers found (gas phase, electronic energies; products apart, ions in contact; closed-shell steps only; machine-learned potential)

reactant: C[C@H](N)[C@@](N)(S)C(C)(C)C=N
product: C[C@H](N)[C@@]([NH3+])([S-])C(C)(C)C=N
reaction energy: 0.41 ± 0.03 eV
barrier: 1.07 ± 0.03 eV

reactant: C[C@H](N)[C@@](N)(S)C(C)(C)C=N
product: CC(N)C(=N)C(C)(C)C=N.S
reaction energy: 0.45 ± 0.03 eV
barrier: 1.41 ± 0.03 eV

reactant: C[C@H](N)[C@@](N)(S)C(C)(C)C=N
product: CC(C)C=N.CC(N)C(N)=S
reaction energy: -0.13 ± 0.03 eV
barrier: 2.84 ± 0.03 eV

---

reactant: CCN1CCC(Cl)C1
product: CCN1CC=CC1.Cl
reaction energy: 0.85 ± 0.02 eV
barrier: 2.52 ± 0.02 eV

reactant: CCN1CCC(Cl)C1
product: CCN1C=CCC1.Cl
reaction energy: 0.70 ± 0.02 eV
barrier: 2.60 ± 0.02 eV

reactant: CCN1CCC(Cl)C1
product: CC[NH+]1CC=CC1.[Cl-]
reaction energy: 0.13 ± 0.02 eV
barrier: 3.13 ± 0.02 eV

reactant: CCN1CCC(Cl)C1
product: C1CN2CCC1C2.Cl
reaction energy: 0.37 ± 0.02 eV
barrier: 3.33 ± 0.03 eV

---

reactant: C=C=C1OOC1=C=O
product: C=C1C(=O)C(=O)C1=O
reaction energy: -4.74 ± 0.02 eV
barrier: 0.33 ± 0.09 eV

---

reactant: C=C(N)[C@]12C[C@@]1(OCF)O2
product: C=C(N)C(=C)C(=O)OCF
reaction energy: -3.12 ± 0.03 eV
barrier: 0.43 ± 0.03 eV

reactant: C=C(N)[C@]12C[C@@]1(OCF)O2
product: C=C(N)C(=O)C(=C)OCF
reaction energy: -2.46 ± 0.03 eV
barrier: 0.69 ± 0.03 eV

---

reactant: S=CC1(Cl)CC=NO1
product: Cl.S=Cc1ccno1
reaction energy: -0.24 ± 0.02 eV
barrier: 1.49 ± 0.02 eV

reactant: S=CC1(Cl)CC=NO1
product: [SH+]=CC1(Cl)C=C[N-]O1
reaction energy: 2.00 ± 0.09 eV
barrier: 2.20 ± 0.09 eV

reactant: S=CC1(Cl)CC=NO1
product: N=C(Cl)CC(=O)C=S
reaction energy: -1.30 ± 0.02 eV
barrier: 2.79 ± 0.03 eV

reactant: S=CC1(Cl)CC=NO1
product: C=CN1OC(Cl)=CS1
reaction energy: 1.28 ± 0.02 eV
barrier: 2.79 ± 0.09 eV

---

reactant: OC1CC=C1C=S
product: C=C/C(C=S)=C/O
reaction energy: -0.75 ± 0.02 eV
barrier: 1.18 ± 0.02 eV

reactant: OC1CC=C1C=S
product: O=CCC=C=CS
reaction energy: 0.14 ± 0.02 eV
barrier: 1.60 ± 0.02 eV

reactant: OC1CC=C1C=S
product: [OH+]=CCC=C=C[S-]
reaction energy: 2.46 ± 0.09 eV
barrier: 2.49 ± 0.09 eV

reactant: OC1CC=C1C=S
product: O[C@]12C[C@@H]1/C2=C/S
reaction energy: 1.32 ± 0.02 eV
barrier: 2.71 ± 0.02 eV

reactant: OC1CC=C1C=S
product: OC1C=C/C1=C/S
reaction energy: 0.20 ± 0.02 eV
barrier: 2.80 ± 0.02 eV

reactant: OC1CC=C1C=S
product: O=CC/C=C/C=S
reaction energy: -0.63 ± 0.02 eV
barrier: 3.39 ± 0.02 eV

reactant: OC1CC=C1C=S
product: C/C=C(\C=O)C=S
reaction energy: -0.69 ± 0.02 eV
barrier: 3.44 ± 0.02 eV

---

reactant: CSC(C)(O)C(=O)NOCO
product: CSC(C)(O)C(=N)O.O=CO
reaction energy: -1.46 ± 0.03 eV
barrier: 2.07 ± 0.03 eV

reactant: CSC(C)(O)C(=O)NOCO
product: C=O.CSC(C)(O)C(=O)NO
reaction energy: 0.64 ± 0.03 eV
barrier: 2.16 ± 0.03 eV

reactant: CSC(C)(O)C(=O)NOCO
product: CSC(C)O.O=C=NOCO
reaction energy: 1.21 ± 0.03 eV
barrier: 3.74 ± 0.03 eV

---

reactant: CC1=N[C@H](O)[C@](C)(F)C1
product: CC(=N)CC(C)(F)C=O
reaction energy: 0.56 ± 0.03 eV
barrier: 2.24 ± 0.03 eV

reactant: CC1=N[C@H](O)[C@](C)(F)C1
product: CC1=CC(C)=NC1O.F
reaction energy: 0.60 ± 0.03 eV
barrier: 2.38 ± 0.03 eV

reactant: CC1=N[C@H](O)[C@](C)(F)C1
product: CC1=CC(C)(F)C=N1.O
reaction energy: 0.99 ± 0.03 eV
barrier: 2.76 ± 0.03 eV

reactant: CC1=N[C@H](O)[C@](C)(F)C1
product: C=C1C[C@@](C)(F)[C@@H](O)N1
reaction energy: 0.25 ± 0.03 eV
barrier: 3.10 ± 0.03 eV

reactant: CC1=N[C@H](O)[C@](C)(F)C1
product: C=C1CC(C)(F)C=N1.O
reaction energy: 0.85 ± 0.03 eV
barrier: 3.43 ± 0.03 eV